Computed reactions, easiest found (gas phase, electronic energies; reactants and products apart; closed-shell steps only)

reaction, barrier, reaction energy (kJ/mol)
O=C1CC2(C1)CC2O >> C=C1CC1O.C=C=O  256 ± 1  149 ± 1
O=C1CC2(C1)CC2O >> CC1(C=O)CC(=O)C1  296 ± 2  -89 ± 1
O=C1CC2(C1)CC2O >> O=CCC1CC(=O)C1  306 ± 2  -81 ± 1
O=C1CC2(C1)CC2O >> CC(O)C1=CC(=O)C1  325 ± 8  -45 ± 1
O=C1CC2(C1)CC2O >> O=C[C@@H]1C[C@@]12C[C@@H]2O  332 ± 1  48 ± 1
O=C1CC2(C1)CC2O >> OC1=C[C@@]2(C1)C[C@@H]2O  341 ± 1  64 ± 1
C=[N+]=[N-].CC(C)/C=C\CCl >> CC(C)[C@@H]1CN=N[C@@H]1CCl  67 ± 3  -153 ± 3
C=[N+]=[N-].CC(C)/C=C\CCl >> C=NN1[C@H](C(C)C)[C@@H]1CCl  131 ± 3  -39 ± 3
C=[N+]=[N-].CC(C)/C=C\CCl >> C#[N+][N-]C(C=C)C(C)C.Cl  154 ± 3  88 ± 3
CC(O)C(=N)Cl.CC1(CN)NS1 >> CC1(CNC(=N)Cl)NS1.CCO  379 ± 4  -2 ± 4
C#N.C=CCCl >> N=CC/C=C\Cl  150 ± 2  -41 ± 2
C#N.C=CCCl >> N=CC/C=C/Cl  152 ± 2  -36 ± 2
C#N.C=CCCl >> C=CC/N=C\Cl  181 ± 2  -27 ± 2
C#N.C=CCCl >> C=NC/C=C/Cl  189 ± 2  -4 ± 2
C#N.C=CCCl >> C=CC/C=N\Cl  255 ± 9  47 ± 2
C#N.C=CCCl >> ClC1CC=NC1  270 ± 2  -107 ± 2
FB(F)F.S/C=C\CCl >> FB(F)[C@@H](CCl)[C@H](F)S  139 ± 3  82 ± 3
FB(F)F.S/C=C\CCl >> F.FB(F)S/C=C\CCl  146 ± 3  79 ± 3
FB(F)F.S/C=C\CCl >> FB(F)[C@@H](S)[C@H](F)CCl  158 ± 3  78 ± 3
C=C[C@@](C)(OC)[C@@H](O)F >> C=CC(C)(C=O)OC.F  189 ± 3  49 ± 3
C=CC=C.F/C=C\CCl >> F[C@@H]1CC=CC[C@@H]1CCl  116 ± 3  -203 ± 3
C=CC=C.F/C=C\CCl >> C=C[C@@H](C)[C@@H](F)/C=C/Cl  151 ± 3  -97 ± 3
C=CC=C.F/C=C\CCl >> C/C=C\CC(Cl)/C=C\F  192 ± 9  -98 ± 3
CS.FC(F)/C=C/CCl >> CSC(CCl)CC(F)F  191 ± 3  -104 ± 3
CS.FC(F)/C=C/CCl >> CSC(CCCl)C(F)F  199 ± 3  -108 ± 3
CS.FC(F)/C=C/CCl >> FC(F)C(CS)CCCl  365 ± 3  -103 ± 3
FC(F)(F)c1ccc(/C=C/CCl)cc1 >> FC(F)(F)C1=CC/C(=C\C=C\Cl)C=C1  352 ± 4  111 ± 4
C[C@@H]1CCN(P)[C@H]1N >> CC(C=N)CCNP  246 ± 2  50 ± 2
C[C@@H]1CCN(P)[C@H]1N >> CC1=CN(P)CC1.N  296 ± 2  62 ± 2
C[C@@H]1CCN(P)[C@H]1N >> C[C-]1CC[NH+](P)C1N  327 ± 2  299 ± 2
C[C@@H]1CCN(P)[C@H]1N >> C=C[C@@H](C)[C@H](N)NP  335 ± 2  58 ± 2
C[C@@H]1CCN(P)[C@H]1N >> CC(/C=N/P)CCN  341 ± 2  61 ± 2
C[C@@H]1CCN(P)[C@H]1N >> CCCCN(P)C=N  428 ± 2  24 ± 2
C[C@@H]1CCN(P)[C@H]1N >> CC[C@@H](C)[C@H](N)N=P  517 ± 2  59 ± 2
C#CC/C=C/CCl.CCO >> C=C(C/C=C/CCl)OCC  194 ± 3  -148 ± 3
C#CC/C=C/CCl.CCO >> C#CCC(CCCl)OCC  211 ± 3  -75 ± 3
C#CC/C=C/CCl.CCO >> CCO/C=C/C/C=C/CCl  214 ± 3  -131 ± 3
C#CC/C=C/CCl.CCO >> C#CCCC(CCl)OCC  234 ± 3  -77 ± 3
CC1=C2CNC(Cl)=NN12 >> CC1=NC1(Cl)CNC#N  118 ± 3  -206 ± 3
CC1=C2CNC(Cl)=NN12 >> C=C=C(C)/N=N/C(=N)Cl  127 ± 3  -89 ± 3
CC1=C2CNC(Cl)=NN12 >> CC1=NC12CNC(Cl)=N2  128 ± 3  -226 ± 3
CC1=C2CNC(Cl)=NN12 >> CC12N=C(Cl)NCC1=N2  132 ± 9  -172 ± 3
CC1=C2CNC(Cl)=NN12 >> CC1=CCN=C(Cl)N=N1  229 ± 3  -157 ± 3